Computed reactions and their energies (gas phase, no zero-point energy; reactants and products apart; closed-shell steps only; ±0.7 kcal/mol)

Start: CNC/C=C(\C)CCPO

| product | reaction energy (kcal/mol) | kind |
|---|---|---|
| CC/C(C)=C/CNC.O=P | 25.9 |  |
| CNC[C@H]1[C@H](C)CCP1O | -26.6 |  |
| C[C@H](CCPO)[C@@H]1CN1C | 7.9 |  |

Start: Nc1ccc(C=O)cc1

| product | reaction energy (kcal/mol) | kind |
|---|---|---|
| N=C1C=CC(C=O)=CC1 | 28.7 | [1,3] hydrogen shift |
| Nc1ccccc1.[C-]#[O+] | 5.8 | loss of carbon monoxide |
| N=C1C=CC(C=O)C=C1 | 32.2 | [1,5] hydrogen shift |

Start: C=P.N#Cc1ccc(C=O)cc1

| product | reaction energy (kcal/mol) | kind |
|---|---|---|
| N#CC1=C[C@H]2CP[C@@H]1C=C2C=O | -11.6 | [4+2] cycloaddition |
| N#CC1=CC2CPOC=C2C=C1 | -16.0 | [4+2] cycloaddition |
| N#C[C@@]12C=C[C@@](C=O)(C=C1)CP2 | -1.4 | [4+2] cycloaddition |
| O=CC1=CC2CPN=C=C2C=C1 | 22.1 | [4+2] cycloaddition |
| CPC1C=C(C#N)C=CC1=C=O | 2.2 | addition |